Calculated reaction energies (electronic energies, gas phase; products apart; closed-shell steps only)

Reactions of O=C(C[N+](=O)[O-])C(O)C(F)F
→ O=C(/C=[N+](/[O-])O)C(O)C(F)F: energy change 4.2 ± 0.8 kcal/mol  ([1,3] hydrogen shift)
→ O=C(/C=[N+](\[O-])O)C(O)C(F)F: energy change 9.1 ± 0.8 kcal/mol  ([1,3] hydrogen shift)
→ C=[N+]([O-])O.O=C=C(O)C(F)F: energy change 49.5 ± 0.8 kcal/mol
→ O=NOCC(=O)C(O)C(F)F: energy change -0.1 ± 0.8 kcal/mol  ([1,2] shift of a group)

Reactions of O=C(CO)Cc1cccs1
→ O=C1COC2(CC=CS2)C1: energy change 10.1 ± 0.7 kcal/mol
→ OC/C(O)=C\c1cccs1: energy change 9.6 ± 0.7 kcal/mol  ([1,3] hydrogen shift)
→ O/C=C(/O)Cc1cccs1: energy change 13.4 ± 0.7 kcal/mol  ([1,3] hydrogen shift)
→ OC[C@@H]1C=C2SC=C[C@H]2O1: energy change 29.8 ± 0.7 kcal/mol
→ C=O.O=CCc1cccs1: energy change 26.4 ± 0.7 kcal/mol  (loss of formaldehyde)

Reactions of O=C(Cc1ccncc1)C(O)O
→ O.O=CC(=O)Cc1ccncc1: energy change 13.8 ± 0.8 kcal/mol  (loss of water)

Reactions of CC(C)C(O)C(=O)CCC#N
→ CC(C)[C@@H]1O[C@]1(O)CCC#N: energy change 18.4 ± 0.8 kcal/mol
→ CC(C)/C(O)=C(\O)CCC#N: energy change 13.7 ± 0.8 kcal/mol  ([1,3] hydrogen shift)
→ CC(C)C=O.CCC#N.[C-]#[O+]: energy change 20.6 ± 0.8 kcal/mol
→ CC(C)=CC(=O)CCC#N.O: energy change 10.9 ± 0.8 kcal/mol  (loss of water)
→ CCC.N#CCCC(=O)C=O: energy change 22.6 ± 0.8 kcal/mol
→ CC(C)C(O)CCC#N.[C-]#[O+]: energy change 6.5 ± 0.8 kcal/mol  (loss of carbon monoxide)
→ CC(C)[C@@H](O)C(=O)[C@@H]1CC1=N: energy change 41.4 ± 0.8 kcal/mol
→ C#N.C=CC(=O)C(O)C(C)C: energy change 32.2 ± 0.8 kcal/mol  (loss of hydrogen cyanide)

Reactions of O=C(CO)CBr
→ OC1(CBr)CO1: energy change 17.2 ± 0.4 kcal/mol
→ OCC1(Br)CO1: energy change 23.3 ± 0.4 kcal/mol
→ OC/C(O)=C\Br: energy change 11.4 ± 0.4 kcal/mol  ([1,3] hydrogen shift)
→ O/C=C(/O)CBr: energy change 9.6 ± 0.4 kcal/mol  ([1,3] hydrogen shift)
→ C=O.CBr.[C-]#[O+]: energy change 23.0 ± 0.5 kcal/mol

Reactions of COC(=O)C(O)C(C)=O
→ COC(=O)[C@@H]1O[C@]1(C)O: energy change 14.5 ± 0.4 kcal/mol
→ C=C1O[C@@](O)(OC)[C@H]1O: energy change 35.7 ± 0.4 kcal/mol
→ CC(=O)C=O.CO.[C-]#[O+]: energy change 35.4 ± 0.4 kcal/mol
→ CO/C(O)=C(\O)C(C)=O: energy change 11.1 ± 0.4 kcal/mol  ([1,3] hydrogen shift)
→ COC(=O)/C(O)=C(/C)O: energy change -0.1 ± 0.4 kcal/mol  ([1,3] hydrogen shift)
→ C=C(O)C(O)C(=O)OC: energy change 12.0 ± 0.4 kcal/mol  ([1,3] hydrogen shift)
→ C=O.CC(=O)C(O)[C]O: energy change 78.7 ± 0.4 kcal/mol  (loss of formaldehyde)

Reactions of CC(=O)C(O)C(=O)CO
→ C[C@@]1(O)OCC(=O)[C@@H]1O: energy change -1.5 ± 0.4 kcal/mol
→ C[C@@]1(O)OCC(=O)[C@H]1O: energy change 1.2 ± 0.4 kcal/mol
→ C[C@]1(O)[C@H](O)C(=O)[C@@H]1O: energy change 18.9 ± 0.4 kcal/mol
→ C[C@@]1(O)O/C(=C\O)[C@H]1O: energy change 25.4 ± 0.4 kcal/mol
→ CC(=O)/C(O)=C(\O)CO: energy change 3.0 ± 0.4 kcal/mol  ([1,3] hydrogen shift)
→ C=C1O[C@@](O)(CO)[C@H]1O: energy change 27.6 ± 0.4 kcal/mol
→ C/C(O)=C(\O)C(=O)CO: energy change 2.0 ± 0.4 kcal/mol  ([1,3] hydrogen shift)
→ CC(=O)C(O)/C(O)=C\O: energy change 11.2 ± 0.4 kcal/mol  ([1,3] hydrogen shift)
→ C=C(O)C(O)C(=O)CO: energy change 13.2 ± 0.4 kcal/mol  ([1,3] hydrogen shift)
→ C/C(O)=C/O.O=C=CO: energy change 53.9 ± 0.4 kcal/mol
→ C.O=CC(=O)CO.[C-]#[O+]: energy change 24.8 ± 0.4 kcal/mol
→ C.O=C1COC(=O)C1O: energy change 6.4 ± 0.4 kcal/mol  (loss of methane)
→ C=C=O.O=C(CO)CO: energy change 30.8 ± 0.4 kcal/mol  (loss of ketene)
→ CC=O.O=CC(=O)CO: energy change 27.3 ± 0.4 kcal/mol  (loss of acetaldehyde)

Reactions of CC(=O)C(O)CF
→ C[C@@]1(O)O[C@@H]1CF: energy change 19.1 ± 0.5 kcal/mol
→ C=C(O)C(C)=O.F: energy change 3.9 ± 0.5 kcal/mol  (loss of hydrogen fluoride)
→ C/C(O)=C(\O)CF: energy change 12.1 ± 0.5 kcal/mol  ([1,3] hydrogen shift)
→ C=C(O)C(O)CF: energy change 14.0 ± 0.5 kcal/mol  ([1,3] hydrogen shift)
→ CC(=O)C(F)CO: energy change 1.8 ± 0.5 kcal/mol
→ C.O=CCF.[C-]#[O+]: energy change 21.7 ± 0.5 kcal/mol
→ CC(=O)CC=O.F: energy change 4.7 ± 0.5 kcal/mol  (loss of hydrogen fluoride)
→ CC(=O)/C=C/F.O: energy change 13.2 ± 0.5 kcal/mol  (loss of water)
→ CC(=O)C(C)(O)F: energy change -11.5 ± 0.5 kcal/mol
→ CC=O.O=CCF: energy change 24.2 ± 0.5 kcal/mol  (loss of acetaldehyde)
→ CC(=O)C=O.CF: energy change 21.6 ± 0.5 kcal/mol  (loss of fluoromethane)

Reactions of CC#CCC(=O)C(N)O
→ CC#CCC(=O)C=O.N: energy change 16.8 ± 0.6 kcal/mol  (loss of ammonia)
→ CC#CCC(=O)C=N.O: energy change 15.9 ± 0.6 kcal/mol  (loss of water)
→ Cc1ccc(C(N)O)o1: energy change -28.1 ± 0.6 kcal/mol
→ C/C=C1\CC(=O)C(N)O1: energy change -19.1 ± 0.6 kcal/mol
→ CC#C/C=C(/O)C(N)O: energy change 4.9 ± 0.6 kcal/mol  ([1,3] hydrogen shift)
→ CC#CC/C(O)=C(/N)O: energy change 9.5 ± 0.6 kcal/mol  ([1,3] hydrogen shift)
→ CC1=CCC(=O)C(O)N1: energy change -29.6 ± 0.6 kcal/mol

Reactions of CC(=O)CCC(=O)C(O)C(C)=O
→ CC(=O)[C@@H](O)C1=CC[C@](C)(O)O1: energy change 10.2 ± 0.5 kcal/mol
→ CC(=O)[C@@H](O)[C@]1(O)CC=C(C)O1: energy change 8.9 ± 0.5 kcal/mol
→ C=C1CC[C@@](O)([C@H](O)C(C)=O)O1: energy change 10.5 ± 0.5 kcal/mol
→ C=C=O.CC(=O)CC/C(O)=C\O: energy change 44.5 ± 0.5 kcal/mol  (loss of ketene)
→ CC(=O)CC/C(O)=C(\O)C(C)=O: energy change -0.2 ± 0.5 kcal/mol  ([1,3] hydrogen shift)
→ C=C=O.CC(=O)CC/C(O)=C/O: energy change 39.4 ± 0.5 kcal/mol  (loss of ketene)
→ CC(=O)C/C=C(/O)C(O)C(C)=O: energy change 16.4 ± 0.5 kcal/mol  ([1,3] hydrogen shift)
→ CC(=O)C(O)C(=O)C/C=C(/C)O: energy change 14.5 ± 0.5 kcal/mol  ([1,3] hydrogen shift)
→ CC(=O)C=O.CC(=O)CCC=O: energy change 27.9 ± 0.5 kcal/mol

Reactions of COc1ccc(C(O)C(=O)CSC)cc1
→ C=C(O)C(O)c1ccc(OC)cc1.C=S: energy change 37.8 ± 1.1 kcal/mol

Reactions of CSC(O)C(=O)CC1CC1
→ C=S.O/C=C(\O)CC1CC1: energy change 38.9 ± 0.7 kcal/mol
→ CS[C@@H]1O[C@@]1(O)CC1CC1: energy change 19.2 ± 0.7 kcal/mol
→ CS.O=CC(=O)CC1CC1: energy change 21.7 ± 0.7 kcal/mol  (loss of methanethiol)
→ CC1CC1.CSC=O.[C-]#[O+]: energy change 14.6 ± 0.7 kcal/mol
→ C=C(C)CC(=O)C(O)SC: energy change -6.2 ± 0.7 kcal/mol